Calculated reactions, lowest barriers found (gas phase, no zero-point energy; reactants and products apart; machine-learned potential)

product, barrier, reaction energy (kJ/mol)

Reactions of O=C(O)c1ccc(C2CO2)s1
O=CCc1ccc(C(=O)O)s1	204 ± 9	-90 ± 3
CC(=O)c1ccc(C(=O)O)s1	271 ± 9	-129 ± 3
O=C=O.c1csc(C2CO2)c1	283 ± 3	-9 ± 3  (loss of carbon dioxide)
O=C(O)c1ccc(C2[CH-][OH+]2)s1	304 ± 3	+275 ± 3  ([1,2] hydrogen shift)
O=C/C=C1\CC=C(C(=O)O)S1	317 ± 9	-32 ± 3

Reactions of C[Si@H]1O[C@H]1F.NCC(O)(F)F
C[SiH](OCF)OC(F)(F)CN	64 ± 3	-301 ± 3
C[Si@@]1(NCC(O)(F)F)O[C@H]1F.[H][H]	126 ± 3	-57 ± 3
C[Si@H]1O[C@H]1F.F.NCC(=O)F	147 ± 3	+29 ± 3  (loss of hydrogen fluoride)

Reactions of CS[C@H]1O[C@@](Cl)(CN)NS1
CSC1OC(CN)=NS1.Cl	77 ± 3	+16 ± 3  (loss of hydrogen chloride)
COC(Cl)(CN)NSC=S	338 ± 3	+55 ± 3

Reactions of [CH2+]/C(=C\CO)C1CCC1
C1=C(C2CCC2)C[OH+]C1	48 ± 2	-67 ± 2  (ring closure (ring of 5))
C/C(=C\C=[OH+])C1CCC1	89 ± 2	-137 ± 2  ([1,4] hydrogen shift)